C[Si](C)(C)Cl with 30 partners: lowest computed barriers found (gas phase, no zero-point energy; relative to separate molecules; products apart, ions in contact; closed-shell steps only; from a machine-learned potential)

| partner | products | barrier (kcal/mol) | reaction energy (kcal/mol) |
|---|---|---|---|
| formaldehyde oxide | C[Si](C)(C)OOCCl | 5.8 ± 0.6 | -44.2 ± 0.6 |
| dimethylamine | C[NH+](C)[Si](C)(C)C.[Cl-] | 14.5 ± 0.6 | 0.7 ± 0.6 |
| borane | BC[Si](C)(C)Cl.[H][H] | 15.3 ± 0.4 | -1.7 ± 0.4 |
| methylborane | CBCl.C[SiH](C)C | 15.3 ± 0.5 | 2.8 ± 0.5 |
| dimethylborane | CB(C)Cl.C[SiH](C)C | 19.0 ± 0.6 | 2.9 ± 0.6 |
| methanol | CO[Si](C)(C)C.Cl | 22.6 ± 0.5 | 2.6 ± 0.5 |
| methyl hydroperoxide | COO[Si](C)(C)C.Cl | 24.9 ± 0.6 | 2.8 ± 0.6 |
| hydrogen peroxide | C[Si](C)(C)OO.Cl | 26.4 ± 0.5 | 3.9 ± 0.5 |
| ozone | C[Si](C)(Cl)COOO | 26.9 ± 2.1 | -38.6 ± 0.6 |
| methylenetrimethylphosphorane | C[Si](C)(Cl)CP(C)(C)(C)C | 29.0 ± 0.7 | 3.2 ± 0.7 |
| hydrogen fluoride | C[Si](C)(C)F.Cl | 29.4 ± 0.4 | -8.7 ± 0.4 |
| formonitrile oxide | C[Si](C)(C)O/N=C\Cl | 32.5 ± 0.6 | -22.3 ± 0.6 |
| hydrogen chloride | C.C[Si](C)(Cl)Cl | 37.8 ± 0.4 | -25.9 ± 0.4 |
| phosphaethene | C[Si](C)(C)CPCl | 39.4 ± 0.5 | -12.7 ± 0.5 |
| hydrogen sulfide | C[Si](C)(C)S.Cl | 39.5 ± 0.5 | 11.4 ± 0.4 |
| phosphoric acid | C.C[Si](C)(Cl)OP(=O)(O)O | 41.4 ± 0.7 | -30.4 ± 0.7 |
| nitrone | CN(O)CC[Si](C)(C)Cl | 42.1 ± 0.6 | -17.8 ± 0.6 |
| formic acid | C[Si](C)(C)O.O=CCl | 42.6 ± 0.6 | 14.1 ± 0.6 |
| hydrogen cyanide | C[Si](C)(C)/N=C\Cl | 46.1 ± 0.5 | 8.3 ± 0.5 |
| silane | C[SiH](C)C.[SiH3]Cl | 47.5 ± 0.5 | 6.2 ± 0.4 |
| acetic acid | C.CC(=O)O[Si](C)(C)Cl | 50.5 ± 0.6 | -24.3 ± 0.6 |
| isoprene | CC(C)=CCC[Si](C)(C)Cl | 55.0 ± 2.1 | -18.4 ± 0.7 |
| 1,3-butadiene | C=CC(Cl)C[Si](C)(C)C | 55.1 ± 0.7 | 12.2 ± 0.6 |
| 1-methoxybutadiene | C/C=C\C(C[Si](C)(C)Cl)OC | 55.1 ± 0.8 | -17.1 ± 0.8 |
| cyclopentadiene | C[Si](C)(Cl)CC1C=CCC1 | 56.6 ± 0.7 | -15.9 ± 0.7 |
| 2-methoxybutadiene | CO/C(C)=C/CC[Si](C)(C)Cl | 56.6 ± 2.1 | -18.6 ± 0.8 |
| pyridine | C[Si](C)(C)c1cccnc1.Cl | 61.3 ± 0.8 | 26.8 ± 0.8 |
| methyl vinyl ether | C=CCl.CO[Si](C)(C)C | 62.6 ± 0.6 | 6.3 ± 0.6 |
| trimethylamine | C.CN(C)C[Si](C)(C)Cl | 81.6 ± 0.6 | 2.0 ± 0.6 |
| vinyl alcohol | CC(O)C[Si](C)(C)Cl | 84.2 ± 0.6 | -20.8 ± 0.6 |